Calculated reactions, lowest barriers found (gas phase, electronic energies; reactants and products apart; ±0.7 kcal/mol)

product, barrier, reaction energy (kcal/mol)

Start: Cl.FCc1ccccn1
FCC1=CC=CC(Cl)N1	13.7	7.5  (addition)
FCC1(Cl)C=CCC=N1	42.7	15.4  (addition)
FCC1=NC(Cl)C=CC1	43.1	15.2  (addition)
FCC1=NCC=CC1Cl	48.2	16.3  (addition)
FCC1=CC(Cl)CC=N1	49.1	13.8  (addition)
FC[C@@H]1C=C[C@@H](Cl)C=N1	50.4	17.6  (addition)

* * *

Start: CC(C)c1ccccn1.F
CC(C)C1=CC=CC(F)N1	30.3	9.5  (addition)
CC(C)C1(F)CC=CC=N1	58.8	16.7  (addition)
CC(C)C1=CC(F)CC=N1	60.9	19.0  (addition)
CC(C)[C@@H]1N=CC=C[C@H]1F	68.1	22.9  (addition)
CC(C)C1=CCC(F)C=N1	68.2	21.1  (addition)
CC(C)[C@@H]1C=C[C@@H](F)C=N1	73.4	24.0  (addition)

* * *

Start: CNNC#CCC(C)C
C=N.CC(C)CC=C=N	33.9	-16.4
C=C=CNNC.C=CC	61.8	22.9  (loss of propene)